Calculated start, saddle point and product (gas phase, no zero-point energy; machine-learned potential, ±0.5 kcal/mol)

C=C=CN(C)C=S → C=C1C=[N+](C)C1[S-] (ring closure (ring of 4))

Start (Å)
C 1.48 2.43 0.02
C 0.53 1.54 -0.15
C -0.45 0.69 -0.31
N -0.44 -0.66 0.12
C -1.28 -1.61 -0.58
C 0.43 -1.08 1.06
S 0.67 -2.64 1.51
H 1.53 3.03 0.92
H 2.24 2.58 -0.74
H -1.36 0.99 -0.81
H -0.69 -2.20 -1.28
H -1.73 -2.29 0.14
H -2.05 -1.06 -1.12
H 0.98 -0.27 1.51

Saddle point (Å), 39.4 kcal/mol above the start
C 1.85 1.79 0.06
C 0.69 1.14 0.14
C -0.47 0.78 -0.51
N -0.74 -0.41 0.03
C -1.46 -1.52 -0.55
C 0.25 -0.50 1.09
S 1.26 -1.82 1.22
H 2.50 1.85 0.91
H 2.21 2.19 -0.88
H -1.17 1.32 -1.14
H -0.77 -2.17 -1.09
H -1.92 -2.10 0.25
H -2.22 -1.13 -1.22
H -0.13 0.01 1.97

Product (Å), 22.1 kcal/mol from the start
C 1.74 1.83 0.24
C 0.78 0.92 0.21
C -0.38 0.69 -0.65
N -0.72 -0.43 -0.11
C -1.64 -1.48 -0.45
C 0.51 -0.41 0.93
S 1.59 -1.74 0.76
H 2.56 1.73 0.93
H 1.74 2.67 -0.44
H -0.83 1.17 -1.50
H -1.06 -2.40 -0.44
H -2.42 -1.54 0.31
H -2.07 -1.31 -1.43
H 0.06 -0.27 1.91

Bond lengths, start to saddle to product (Å; atoms in order): C2–C6 2.89, 1.94, 1.54


COC1OC(C)(C)C(=O)C1=O → C=O.CC1(C)OC=C(O)C1=O (loss of formaldehyde)

Start (Å)
C -0.58 1.84 -2.49
O -0.06 0.77 -1.71
C 0.38 1.20 -0.44
O 1.17 0.21 0.14
C 0.36 -0.80 0.80
C 1.11 -1.25 2.03
C 0.05 -1.95 -0.14
C -0.91 -0.05 1.18
O -1.80 -0.43 1.89
C -0.84 1.31 0.46
O -1.61 2.22 0.58
H -1.43 2.31 -2.00
H -0.88 1.42 -3.44
H 0.20 2.60 -2.66
H 0.96 2.12 -0.51
H 0.52 -1.98 2.58
H 1.33 -0.41 2.69
H 2.06 -1.71 1.73
H -0.47 -1.60 -1.03
H -0.56 -2.69 0.38
H 0.99 -2.42 -0.44

Saddle point (Å), 47.6 kcal/mol above the start
C -1.10 1.72 -2.24
O -0.16 0.89 -1.85
C 0.76 1.28 -0.19
O 1.42 0.17 0.06
C 0.51 -0.81 0.69
C 1.08 -1.16 2.04
C 0.38 -1.99 -0.24
C -0.81 -0.05 0.82
O -1.84 -0.53 1.23
C -0.53 1.33 0.38
O -1.36 2.27 0.14
H -1.54 2.21 -1.08
H -2.02 1.25 -2.59
H -0.78 2.63 -2.74
H 1.34 2.11 -0.55
H 0.39 -1.84 2.54
H 1.20 -0.27 2.66
H 2.05 -1.65 1.92
H 0.03 -1.67 -1.22
H -0.35 -2.69 0.18
H 1.34 -2.49 -0.35

Product (Å), 2.7 kcal/mol from the start
C -1.79 0.84 -2.55
O -0.73 0.31 -2.78
C 1.19 1.53 0.08
O 1.77 0.33 0.34
C 0.72 -0.62 0.66
C 0.93 -1.08 2.09
C 0.76 -1.74 -0.35
C -0.56 0.19 0.54
O -1.70 -0.19 0.71
C -0.15 1.53 0.18
O -1.03 2.53 -0.04
H -1.88 2.21 0.27
H -2.47 0.46 -1.77
H -2.12 1.73 -3.10
H 1.87 2.33 -0.18
H 0.10 -1.73 2.37
H 0.95 -0.23 2.77
H 1.86 -1.63 2.17
H 0.64 -1.34 -1.36
H -0.07 -2.43 -0.15
H 1.70 -2.28 -0.28

Bond lengths, start to saddle to product (Å; atoms in order): C1–H12 1.09, 1.34, 3.14; O2–C3 1.41, 1.94, 3.65; O11–H12 2.60, 1.24, 0.96


CC(S)N(N)[SiH2]C(=O)Cl → CC(S)N(N)[SiH2]Cl.[C-]#[O+] (loss of carbon monoxide)

Start (Å)
C -0.35 -1.97 0.93
C -0.53 -0.47 0.81
S -2.22 0.05 1.30
N -0.14 0.01 -0.50
N -0.96 -0.52 -1.54
Si 0.65 1.51 -0.72
C 2.25 1.47 0.33
O 2.65 0.67 1.10
Cl 3.21 2.99 -0.00
H -0.61 -2.30 1.94
H 0.69 -2.23 0.73
H -0.99 -2.48 0.21
H 0.12 0.03 1.54
H -2.84 -0.78 0.46
H -0.37 -0.83 -2.30
H -1.61 0.18 -1.89
H -0.06 2.72 -0.25
H 1.03 1.63 -2.13

Saddle point (Å), 9.5 kcal/mol above the start
C -0.45 -2.01 0.85
C -0.53 -0.49 0.78
S -2.22 0.10 1.22
N -0.05 0.03 -0.47
N -0.82 -0.45 -1.57
Si 0.76 1.56 -0.61
C 2.15 1.18 0.68
O 2.86 0.79 1.47
Cl 2.81 2.99 -0.51
H -0.78 -2.36 1.82
H 0.58 -2.33 0.68
H -1.08 -2.45 0.08
H 0.09 -0.06 1.58
H -2.84 -0.65 0.30
H -0.19 -0.74 -2.31
H -1.42 0.29 -1.94
H 0.03 2.66 0.04
H 0.97 1.60 -2.06

Product (Å), -28.3 kcal/mol from the start
C -0.31 -1.63 0.73
C -0.83 -0.21 0.59
S -2.65 -0.15 0.77
N -0.38 0.43 -0.63
N -0.76 -0.27 -1.81
Si 0.65 1.77 -0.73
C 2.41 0.27 2.25
O 3.44 -0.07 2.55
Cl 2.59 1.25 -1.20
H -0.63 -2.06 1.68
H 0.78 -1.63 0.67
H -0.70 -2.25 -0.08
H -0.47 0.40 1.42
H -2.89 -1.02 -0.22
H 0.07 -0.59 -2.30
H -1.27 0.35 -2.41
H 0.67 2.44 0.58
H 0.22 2.64 -1.84

Changing bonds at start, saddle and product (Å; atoms numbered as listed): Si6–C7 1.91, 1.93, 3.77; C7–Cl9 1.83, 2.26, 3.59; Si6–Cl9 3.04, 2.50, 2.07